Reactions found by calculation (gas phase, electronic energies; closed-shell steps only)

reactant: CS(=O)(=O)[C@H:2]1[CH2:1][C@@H:3]1[SiH3:4]
product: CS(=O)(=O)[CH:2]([CH:3]=[CH2:1])[SiH3:4]
bonds: broken C1–C2, C3–Si4; formed C2–Si4
reaction energy: -4 ± 1 kcal/mol
barrier: 60 ± 2 kcal/mol

reactant: O=S([C@H]1C[C@@H]1[SiH3])([CH3:1])=[O:2]
product: O=S(C1CC1[SiH3])(=[CH2:1])[OH:2]
bonds: broken C1–H3; formed O2–H3
reaction energy: +47 ± 1 kcal/mol
barrier: 64 ± 1 kcal/mol

reactant: CS(=O)([C@H:1]1C[C@@H]1[SiH3])=[O:2]
product: CS(=O)(=[C:1]1CC1[SiH3])[OH:2]
bonds: broken C1–H3; formed O2–H3
reaction energy: +57 ± 1 kcal/mol
barrier: 68 ± 1 kcal/mol

reactant: CS(=O)([C@H:1]1C[C@@H:2]1[SiH3])=[O:3]
product: CS1(=O)=[CH:1]C[CH:2]([SiH3])[O:3]1
bonds: broken C1–C2; formed C2–O3
reaction energy: +40 ± 1 kcal/mol
barrier: 72 ± 1 kcal/mol

reactant: CS(=O)([C@H:1]1C[C@@H:2]1[SiH3:4])=[O:3]
product: CS(=O)(=[CH:1]C[CH:2]=[SiH2:4])[OH:3]
bonds: broken C1–C2, Si4–H5; formed O3–H5
reaction energy: +63 ± 1 kcal/mol
barrier: 89 ± 1 kcal/mol